Isomers, calculated energies in kJ/mol (gas phase, electronic energies; best shapes found)

| isomer | energy |
|---|---|
| C[C@@H]1[SiH2]C[C@@H]([SiH3])[C@H]1O | 0 |
| CCC(=O)C([SiH3])C[SiH3] | 14 ± 2 |
| CC([SiH3])/C(O)=C\C[SiH3] | 67 ± 2 |
| C/C=C(\O)C([SiH3])C[SiH3] | 69 ± 2 |
| CCC(=[OH+])C([SiH3])C[SiH2-] | 293 ± 9 |

---

| isomer | energy |
|---|---|
| N#CC/C=C/C[SiH3] | 0 |
| [SiH3]CC1C=CC=N1 | 5 ± 2 |
| N#CCCC1C[SiH2]1 | 40 ± 2 |

---

| isomer | energy |
|---|---|
| C=CC1(C)O/C1=C\C | 0 |
| CC#CO/C(C)=C/C | 45 ± 1 |
| CC1=[C-][O+]=C(C)C1C | 111 ± 1 |

---

| isomer | energy |
|---|---|
| CC/C(=N/C(C)C=O)SC | 0 |
| CCC1(SC)NC(C)=CO1 | 3 ± 3 |
| CC/C(=[NH+]\C(C)=C/[O-])SC | 55 ± 3 |
| CC/C(=[NH+]/C(C)=C\[O-])SC | 61 ± 3 |